Isomers, calculated energies in kcal/mol (electronic energies, gas phase; best shapes found; ±0.6 kcal/mol)

isomer,energy
CN(C)CS(N)(=O)=O,0.0
CN(C)CS(=N)(=O)O,23.4
CN(C)C=S(N)(=O)O,50.9
CN1CS(N)(=O)(O)C1,56.0

isomer,energy
NS(=O)(=O)CF,0.0
N=S(=O)(O)CF,24.2
NS1(=O)(F)CO1,46.9
NS(=O)(O)=CF,55.3

isomer,energy
C=CCC(C)C(=O)OC,0.0
COC(=O)[C@@]1(C)C[C@@H]1C,2.0
CO[C@@]1(O)CC=C[C@H]1C,9.1
COC1=C(C)CC(C)O1,14.4
CO[C@@H]1OCC=C[C@H]1C,16.3

isomer,energy
C[C@H](CN)[Si@](N)(S)C=O,0.0
C[Si@]1(N)[C@@H](S)CN[C@@H]1O,8.7
C[C@@H](O)[Si@]1(N)S[C@H]1CN,9.2
C[Si@@](N)(C=O)[C@@H](S)CN,15.2

isomer,energy
C/C=C1\NCN1C(C)=O,0.0
CC=C=NC/N=C(/C)O,9.2
C=[NH+]C(=C\C)/N=C(\C)[O-],29.1

isomer,energy
CC(=O)/C(C)=C(/N)ON,0.0
C=C(C(=N)ON)C(C)O,5.9
C=C1[C@@H](C)O[C@@]1(N)ON,21.8